Loss of propene, calculated barrier and reaction energy (gas phase, no zero-point energy; products apart; closed-shell steps only; machine-learned potential)

(barrier, reaction energy; eV)
- CCCO/C=C(\C)S → C=CC.CC(S)C=O: 2.07 ± 0.02, 0.33 ± 0.02
- C=CC(=C)OC(C)C → C=CC.C=CC(C)=O: 2.10 ± 0.01, 0.38 ± 0.01
- C=CC(=C)OC(C)C → C=CC.C=CC(=C)O: 2.88 ± 0.01, 0.80 ± 0.01
- CC(C)C1(F)N=CNCN1 → C=CC.FC1=NCNCN1: 3.14 ± 0.03, 1.24 ± 0.03
- C=CC[C@@H](S)S[C@@H](F)Cl → C=CC.FC(Cl)SC=S: 3.39 ± 0.03, 0.80 ± 0.03